Calculated reactions, lowest barriers found (gas phase, electronic energies; reactants and products apart; closed-shell steps only; from a machine-learned potential)

CNC(C)CS.O=C1CC=CO1

| product | barrier (kcal/mol) | reaction energy (kcal/mol) |
|---|---|---|
| CN[C@H](C)CS[C@H]1CCC(=O)O1 | 43 ± 1 | -23 ± 1 |
| CN[C@H](C)CS[C@@H]1CCC(=O)O1 | 47 ± 1 | -24 ± 1 |

CC1(F)CBN(S)NC1=O

| product | barrier (kcal/mol) | reaction energy (kcal/mol) |
|---|---|---|
| CC1(F)C[BH-]2N(S)[NH+]2C1=O | 30 ± 1 | 19 ± 1 |
| CC1(F)CBN(S)N=C1O | 44 ± 1 | 5 ± 1 |
| CC1(F)CBN([S-])[NH2+]C1=O | 44 ± 1 | 37 ± 1 |
| CC(F)(CBN=S)C(=N)O | 51 ± 1 | 15 ± 2 |
| CC1=CBN(S)NC1=O.F | 52 ± 1 | 3 ± 1 |
| CC(F)(C=O)C[BH-]1S[N+]1=N | 73 ± 1 | 33 ± 1 |

CN1CSP1S.CO/N=C(\C)F

| product | barrier (kcal/mol) | reaction energy (kcal/mol) |
|---|---|---|
| CONC(C)(F)SP1SCN1C | 57 ± 1 | -12 ± 1 |

CC(=O)/C=C(\[O-])CCN

| product | barrier (kcal/mol) | reaction energy (kcal/mol) |
|---|---|---|
| CC(=O)C[C@]1([O-])C[C@H]1N | 61 ± 1 | 39 ± 1 |
| [CH2-]CC(=O)C(N)C(C)=O | 99 ± 2 | 53 ± 1 |

FCC=C=S.NC(F)S

| product | barrier (kcal/mol) | reaction energy (kcal/mol) |
|---|---|---|
| FC/C=C(\[S-])[NH2+]C(F)S | 11 ± 1 | 1 ± 1 |

C/C=N/N=C(\Cl)C(C)N

| product | barrier (kcal/mol) | reaction energy (kcal/mol) |
|---|---|---|
| C=CN/N=C(\Cl)C(C)N | 69 ± 1 | 7 ± 1 |
| C=C/C(Cl)=N/N=C/C.N | 73 ± 1 | 16 ± 1 |
| C=C/N=N/[C@H](Cl)[C@@H](C)N | 101 ± 1 | 14 ± 1 |

C=NC(C)(C)N1CS1

| product | barrier (kcal/mol) | reaction energy (kcal/mol) |
|---|---|---|
| C=NC(C)(C)[N+](=C)[S-] | 28 ± 1 | -1 ± 1 |
| C1=NS1.CN=C(C)C | 50 ± 1 | 24 ± 1 |

CN(C(=O)F)C1(O)CN1

| product | barrier (kcal/mol) | reaction energy (kcal/mol) |
|---|---|---|
| CN(C(=O)F)C(=O)CN | 41 ± 1 | -27 ± 1 |
| CN=C=O.F.O=C1CN1 | 56 ± 1 | 35 ± 1 |
| CN(C(=O)F)C1=NC1.O | 64 ± 1 | 22 ± 1 |
| C=NC(O)N(C)C(=O)F | 84 ± 1 | -9 ± 1 |

CCC(N)NP.N=C1CCNN1

| product | barrier (kcal/mol) | reaction energy (kcal/mol) |
|---|---|---|
| CC[C@H](N)NPN[C@@H]1CCNN1 | 42 ± 1 | -24 ± 1 |
| CCC(NP)NCCNNC=N | 106 ± 2 | 2 ± 1 |

BCCC(C)C.N#CC1=NC1=N

| product | barrier (kcal/mol) | reaction energy (kcal/mol) |
|---|---|---|
| CC(C)CCB/N=C/C1=NC1=N | 9 ± 1 | -48 ± 1 |
| CC(C)CCBC1(C#N)N=C1N | 48 ± 1 | -57 ± 1 |

CO[C@]1(C)CSC[Si@@H]1C

| product | barrier (kcal/mol) | reaction energy (kcal/mol) |
|---|---|---|
| C=C1CSC[SiH]1C.CO | 65 ± 1 | 14 ± 1 |
| COC(C)(C=S)[SiH](C)C | 77 ± 2 | 11 ± 1 |
| C[OH+]C1(C)CSC[Si-]1C | 80 ± 1 | 63 ± 1 |

C/N=C(/F)CCl

| product | barrier (kcal/mol) | reaction energy (kcal/mol) |
|---|---|---|
| C=NC(=C)F.Cl | 59 ± 1 | 18 ± 1 |
| C=C(F)N(C)Cl | 71 ± 2 | 31 ± 1 |
| CN1CC1(F)Cl | 72 ± 2 | 21 ± 1 |
| C=N/C(F)=C\Cl.[H][H] | 73 ± 1 | 41 ± 1 |
| C=NC(F)CCl | 82 ± 1 | 2 ± 1 |